Computed reactions and their energies (electronic energies, gas phase; reactants and products apart; closed-shell steps only; ±0.7 kcal/mol)

Reactant: OCC1=C(F)COC1
Product: F[C@H]1COC[C@@]12CO2
Reaction energy: +9.2 kcal/mol

Reactant: OCC1=C(F)COC1
Product: C=C1COC=C1F.O
Reaction energy: +7.8 kcal/mol

Reactant: OCC1=C(F)COC1
Product: C=O.FC1=CCOC1
Reaction energy: +20.4 kcal/mol

Reactant: OCC1=C(F)COC1
Product: O=CC1=C(F)COC1.[H][H]
Reaction energy: +22.3 kcal/mol

Reactant: C=C/C(ON)=C1/C=NSC1=S
Product: NOC1=CCSc2sncc21
Reaction energy: -25.9 kcal/mol

Reactant: C=C/C(ON)=C1/C=NSC1=S
Product: NO[C@]12C[C@H]1Sc1sncc12
Reaction energy: -9.2 kcal/mol

Reactant: C=C/C(ON)=C1/C=NSC1=S
Product: C=C1Sc2sncc2C1ON
Reaction energy: -16.4 kcal/mol

Reactant: CC1=NCC1S.COC=C(N)N
Product: CO[C@H](C(=N)N)[C@@]1(C)NC[C@H]1S
Reaction energy: -29.3 kcal/mol

Reactant: CC1=NCC1S.COC=C(N)N
Product: C=C1C(S)CN1C(N)(N)COC
Reaction energy: -15.3 kcal/mol

Reactant: OCC(=S)C1=NCCOC1
Product: O/C=C(/[S-])C1=[NH+]CCOC1
Reaction energy: +15.9 kcal/mol

Reactant: OCC(=S)C1=NCCOC1
Product: SC1(C2=NCCOC2)CO1
Reaction energy: +19.1 kcal/mol

Reactant: OCC(=S)C1=NCCOC1
Product: OC/C(S)=C1/COCC=N1
Reaction energy: +3.5 kcal/mol

Reactant: OCC(=S)C1=NCCOC1
Product: C=C/N=C(\CO)C(=S)CO
Reaction energy: +13.5 kcal/mol

Reactant: OCC(=S)C1=NCCOC1
Product: C=O.S=CC1=NCCOC1
Reaction energy: +23.8 kcal/mol

Reactant: NC#CC(C=C=O)C(=O)O
Product: NC=C=CC=C=O.O=C=O
Reaction energy: -13.4 kcal/mol

Reactant: NC#CC(C=C=O)C(=O)O
Product: NC#CC1=CC(=O)OC1O
Reaction energy: -14.5 kcal/mol

Reactant: NC#CC(C=C=O)C(=O)O
Product: N=C=C1C(C=C=O)C1(O)O
Reaction energy: +30.8 kcal/mol

Reactant: NC#CC(C=C=O)C(=O)O
Product: NC#CC1C=C(O)OC1=O
Reaction energy: -3.9 kcal/mol

Reactant: CN(C)/C=C/CF
Product: C[NH+](C)/C=[C-]/CF
Reaction energy: +57.0 kcal/mol

Reactant: CN(C)/C=C/CF
Product: CN(C)[C@H]1C[C@@H]1F
Reaction energy: +12.6 kcal/mol

Reactant: CN(C)/C=C/CF
Product: C=CCF.C=NC
Reaction energy: +22.1 kcal/mol

Reactant: C[C@H]1CC[C@H]1C(F)=S
Product: C=CCC/C=C(\F)S
Reaction energy: +8.6 kcal/mol

Reactant: C[C@H]1CC[C@H]1C(F)=S
Product: C/C=C/C/C=C(/F)S
Reaction energy: +7.5 kcal/mol

Reactant: C[C@H]1CC[C@H]1C(F)=S
Product: CC1CC/C1=C(\F)S
Reaction energy: +10.6 kcal/mol

Reactant: C[C@H]1CC[C@H]1C(F)=S
Product: CC1CCC1=C=S.F
Reaction energy: +22.5 kcal/mol

Reactant: C[C@H]1CC[C@H]1C(F)=S
Product: C/C=C\C(F)=S.C=C
Reaction energy: +22.7 kcal/mol

Reactant: C[C@H]1CC[C@H]1C(F)=S
Product: C[C@H]1CC[C@]1(F)C=S
Reaction energy: +5.6 kcal/mol

Reactant: CC1SN1C#CON=S
Product: CC1SN1C(=C=O)N=S
Reaction energy: -73.0 kcal/mol